Calculated relative energies of isomers, kcal/mol (electronic energies, gas phase; best shapes found; ±0.6 kcal/mol)

C1=CCC=CN=C1 < C#C/C=N\CC=C < C#CCCC1C=N1 < C1=CCC2CN2C=1
0.0, 39.2, 54.0, 57.0

CC(Nc1cccs1)C(=O)O < C[C@H]1N[C@H]2SC=C[C@@H]2OC1=O < C=C=CC(=S)NC(C)C(=O)O < CC(/[NH+]=C1\CC=CS1)=C(/[O-])O < CC([N-]c1ccc[sH+]1)C(=O)O
0.0, 22.7, 25.5, 30.6, 58.8

C=C1N/C1=C(\O)CC < CCC#C/C(C)=N\O < CCC#C/C(C)=[NH+]\[O-] < C=C1NO/C1=C/CC < C=C(C#CCC)NO
0.0, 3.0, 13.7, 15.0, 17.4

C=C[C@H]1NSC[C@]1(C)O < C=CC(NSC)C(C)=O < CSNC1(C(C)=O)CC1 < CSN1CCC1C(C)=O < C=CC(NSC)C(=C)O
0.0, 3.8, 5.7, 8.1, 15.5

C/C=C(/C)C(=S)NCC < CCNC1=C(C)CCS1 < CCN/C=C(\C)CC=S < CCN=C=C(C)CCS < CCNC1=C(C)[CH-]C[SH+]1
0.0, 1.9, 21.7, 25.7, 62.6

O=C(O)[C@H]1NC[C@@H]2CON1O2 < C=CCNC(ON=O)C(=O)O < C=CCNC(C(=O)O)[N+](=O)[O-] < C=CCN/C=[N+](\[O-])OC(=O)O
0.0, 1.6, 2.4, 14.7

C[C@]1(O)C[C@@H](N)C(=O)O1 < C[C@]1(O)C[C@H](N)C(=O)O1 < CC(=O)CC(N)C(=O)O < C=C(O)CC(N)C(=O)O < C/C(O)=C/C(N)C(=O)O < C=C1CC(N)C(O)(O)O1 < CC(=O)CC(N)=C(O)O < CC1(O)CC(N)=C(O)O1
0.0, 1.0, 2.5, 11.8, 13.1, 20.4, 23.0, 26.8

CC(=O)NC(CN)C(=O)O < C[C@]1(O)N[C@H](CN)C(=O)O1 < CC1=NC(CN)C(O)(O)O1 < CC(=O)N/C(C[NH3+])=C(/[O-])O < C=C(O)NC(CN)C(=O)O
0.0, 10.5, 14.7, 23.4, 26.5

CC(=O)[C@@H](C)[Si@@](O)(Br)[C@H](C)O < C[C@H](O)[Si@@](C)(O)[C@H](C)C(=O)Br < C[C@@H]1O[C@@](O)(Br)[C@@H](C)[Si@]1(C)O
0.0, 23.6, 26.3

CC(C)C(N)C(=O)O < C[C@H]1CC(O)(O)[C@H]1N < CC(C)C1NC1(O)O
0.0, 25.6, 34.4